Isomers by computed energy, kJ/mol (gas phase, no zero-point energy; best shapes found)

C[C@@H]1CPO[C@]1(C)F < CC(=O)C(C)CPF < C[C@H]1OPC[C@@]1(C)F < C/C(F)=C(\C)CPO < C=C(F)C(C)CPO < C[C@H](C=P)[C@](C)(O)F
0, 13 ± 2, 29 ± 2, 73 ± 2, 91 ± 2, 120 ± 2

CNC(C)(O)C#CC(C)=O < C=C(O)C#CC(C)(O)NC < CNC1(O)CC1=C=C(C)O
0, 45 ± 3, 122 ± 3

C=CC(C)C#CC=O < C=CC(C)=C=C=CO < CC1=CCC1=C=CO < C=C=C(C)C#CCO < C/C=C(/C)C#C[C]O
0, 28 ± 1, 41 ± 1, 79 ± 1, 160 ± 1

C[C@H]1N[SiH2][C@H](C)[C@@]1(C)S < C[C@@H]1S[C@@]1(C)[C@@H](C)N[SiH3] < C[C@@H](N[SiH3])[C@]1(C)S[C@@H]1C < C=C[C@@](C)(S)[C@@H](C)N[SiH3]
0, 64 ± 3, 67 ± 3, 100 ± 3

CC(=S)N(C)CN < CS/C(C)=N/CN < C=NC(C)(N)SC < CSC1(C)NCN1
0, 20 ± 2, 48 ± 2, 92 ± 2

C=C(OC)C(=O)C#[N+][S-] < COC1=C2C([O-])=N[S+]2C1 < COC1=C([O-])C#[N+]SC1 < COC1=C2OC2=NSC1
0, 138 ± 3, 148 ± 9, 209 ± 3

N=C(F)C(=O)NC=O < N=C(F)/C(C=O)=[NH+]/[O-] < N=C(F)C1(C=O)NO1
0, 242 ± 2, 305 ± 2

COC1(S)CSN=C1O < CO[C@@]1(C)S[C@]1(O)N=S < C=C(OC)C(O)(S)N=S < C=C(OC)C1(O)SN1S < C=C(OC)C(O)([S-])[NH+]=S < C=C(OC)C([O-])(S)[NH+]=S
0, 156 ± 9, 177 ± 9, 185 ± 9, 201 ± 9, 290 ± 9

FC1CC=NC1 < [C-]#[N+]C(C)CF < C=C/N=C/CF < FCC1CC=N1
0, 73 ± 2, 86 ± 2, 109 ± 2

CC/C(=N/OCCF)NC < CCC(F)(NC)N1CCO1 < CCC(F)(NC)N1[CH-]C[OH+]1
0, 65 ± 3, 461 ± 3